Calculated reactions (gas phase, electronic energies; reactants and products apart)

O=[C:2]=C[CH2:1]c1cccs1.[CH:3]#[N:4]>>O=[C:2](/C=[CH:1]/c1cccs1)[N:4]=[CH2:3]
broken C1–H5; formed C2–N4, H5–C3
barrier 40.8 ± 0.8 kcal/mol, ΔE = -19.2 ± 0.8 kcal/mol

O=C=C[CH2:1]c1scc[cH:2]1.[CH:3]#[N:4]>>O=C=C/[CH:1]=C1\SC=C[CH:2]1[CH:3]=[NH:4]
broken C1–H5; formed C2–C3, H5–N4
barrier 41.0 ± 0.8 kcal/mol, ΔE = 5.5 ± 0.8 kcal/mol

C(=[CH:1]Cc1cccs1)=[O:2].[CH:3]#[N:4]>>C(#[C:1]Cc1cccs1)[O:2][CH:3]=[NH:4]
broken C1–H5; formed O2–C3, H5–N4
barrier 45.6 ± 0.8 kcal/mol, ΔE = 22.0 ± 0.8 kcal/mol

* * *

O=C=CC[CH2:1]C=[CH2:2].[CH:3]#[N:4]>>O=C=CC/[CH:1]=C/[CH2:2][CH:3]=[NH:4]
broken C1–H5; formed C2–C3, H5–N4
barrier 35.5 ± 0.7 kcal/mol, ΔE = -9.4 ± 0.6 kcal/mol

C=CC[CH2:1]C=[C:2]=O.[CH:3]#[N:4]>>C=CC/[CH:1]=C\[C:2](=O)[CH:3]=[NH:4]
broken C1–H5; formed C2–C3, H5–N4
barrier 38.2 ± 0.6 kcal/mol, ΔE = -12.2 ± 0.6 kcal/mol

C=CC[CH2:1]C=[C:2]=O.[CH:3]#[N:4]>>C=CC/[CH:1]=C\[C:2](=O)[N:4]=[CH2:3]
broken C1–H5; formed C2–N4, H5–C3
barrier 42.2 ± 0.6 kcal/mol, ΔE = -13.0 ± 0.6 kcal/mol

C=CCC[CH:1]=C=[O:2].[CH:3]#[N:4]>>C=CCC[C:1]#C[O:2][CH:3]=[NH:4]
broken C1–H5; formed O2–C3, H5–N4
barrier 44.8 ± 0.6 kcal/mol, ΔE = 19.8 ± 0.6 kcal/mol

O=[C:2]=[CH:1]CC[CH:3]=[CH2:4].[CH:5]#[N:6]>>O=[C:2]1[C@H:1]2CC[C@H:3]([CH2:4]2)[CH:5]=[N:6]1
formed C1–C4, C2–N6, C3–C5
barrier 50.0 ± 0.6 kcal/mol, ΔE = -49.5 ± 0.6 kcal/mol

* * *

O=[C:2]=C(Cl)[CH3:1].[CH:3]#[N:4]>>O=[C:2](C(Cl)=[CH2:1])[CH:3]=[NH:4]
broken C1–H5; formed C2–C3, H5–N4
barrier 34.0 ± 0.5 kcal/mol, ΔE = -15.1 ± 0.5 kcal/mol

O=[C:2]=C(Cl)[CH3:1].[CH:3]#[N:4]>>O=[C:2](C(Cl)=[CH2:1])[N:4]=[CH2:3]
broken C1–H5; formed C2–N4, H5–C3
barrier 40.5 ± 0.5 kcal/mol, ΔE = -16.2 ± 0.5 kcal/mol

C[C:1](Cl)=[C:2]=O.[CH:3]#[N:4]>>C[CH:1](Cl)[C:2](=O)[N+:4]#[C-:3]
broken C3–H5; formed C1–H5, C2–N4
barrier 41.7 ± 0.5 kcal/mol, ΔE = -15.6 ± 0.5 kcal/mol

CC(Cl)=[C:1]=[O:2].[CH:3]#[N:4]>>C/C(Cl)=[C:1](/[OH:2])[N+:4]#[C-:3]
broken C3–H5; formed C1–N4, O2–H5
barrier 63.1 ± 0.5 kcal/mol, ΔE = -7.9 ± 0.5 kcal/mol

* * *

O=[C:2]=C[CH2:1]CCO.[CH:3]#[N:4]>>O=[C:2](/C=[CH:1]\CCO)[CH:3]=[NH:4]
broken C1–H5; formed C2–C3, H5–N4
barrier 38.3 ± 0.6 kcal/mol, ΔE = -14.2 ± 0.6 kcal/mol

O=[C:2]=C[CH2:1]CCO.[CH:3]#[N:4]>>O=[C:2](/C=[CH:1]/CCO)[N:4]=[CH2:3]
broken C1–H5; formed C2–N4, H5–C3
barrier 43.6 ± 0.6 kcal/mol, ΔE = -15.3 ± 0.6 kcal/mol

OCCC[CH:1]=C=[O:2].[CH:3]#[N:4]>>OCCC[C:1]#C[O:2][CH:3]=[NH:4]
broken C1–H5; formed O2–C3, H5–N4
barrier 44.8 ± 0.7 kcal/mol, ΔE = 19.8 ± 0.7 kcal/mol

OCCCC=[C:1]=[O:2].[CH:3]#[N:4]>>OCCC/C=[C:1](\[OH:2])[N+:4]#[C-:3]
broken C3–H5; formed C1–N4, O2–H5
barrier 64.1 ± 0.7 kcal/mol, ΔE = 0.3 ± 0.6 kcal/mol

* * *

O=[C:2]=C[CH3:1].[CH:3]#[N:4]>>O=[C:2](C=[CH2:1])[CH:3]=[NH:4]
broken C1–H5; formed C2–C3, H5–N4
barrier 39.0 ± 0.4 kcal/mol, ΔE = -11.8 ± 0.4 kcal/mol

C[CH:1]=[C:2]=O.[CH:3]#[N:4]>>C[CH:1]1[C:2](=O)[N:4]=[CH:3]1
formed C1–C3, C2–N4
barrier 41.3 ± 0.4 kcal/mol, ΔE = -9.8 ± 0.4 kcal/mol

O=[C:2]=C[CH3:1].[CH:3]#[N:4]>>O=[C:2](C=[CH2:1])[N:4]=[CH2:3]
broken C1–H5; formed C2–N4, H5–C3
barrier 43.7 ± 0.4 kcal/mol, ΔE = -12.3 ± 0.4 kcal/mol

C[CH:1]=C=[O:2].[CH:3]#[N:4]>>C[C:1]#C[O:2][CH:3]=[NH:4]
broken C1–H5; formed O2–C3, H5–N4
barrier 44.3 ± 0.5 kcal/mol, ΔE = 20.1 ± 0.4 kcal/mol

C([CH3:1])=[C:2]=[O:3].[CH:4]#[N:5]>>C1=[C:2]([O:3][CH:4]=[NH:5])[CH2:1]1
broken C1–H6; formed C1–C2, O3–C4, H6–N5
barrier 73.5 ± 0.4 kcal/mol, ΔE = 35.1 ± 0.4 kcal/mol

* * *

O=[C:2]=[CH:1]COc1ccccc1.[FH:3]>>O=[C:2]([CH2:1]COc1ccccc1)[F:3]
broken F3–H4; formed C1–H4, C2–F3
barrier 28.6 ± 0.8 kcal/mol, ΔE = -32.2 ± 0.8 kcal/mol

O=[C:2]=[CH:1]COc1ccccc1.[FH:3]>>O=[CH:2][CH:1](COc1ccccc1)[F:3]
broken F3–H4; formed C1–F3, C2–H4
barrier 73.1 ± 0.9 kcal/mol, ΔE = -9.6 ± 0.8 kcal/mol

* * *

COC[CH:1]=[C:2]=O.[FH:3]>>COC[CH2:1][C:2](=O)[F:3]
broken F3–H4; formed C1–H4, C2–F3
barrier 30.8 ± 0.5 kcal/mol, ΔE = -31.7 ± 0.5 kcal/mol

COCC=[C:1]=[O:2].[FH:3]>>COC/C=[C:1](\[OH:2])[F:3]
broken F3–H4; formed C1–F3, O2–H4
barrier 40.8 ± 0.5 kcal/mol, ΔE = -11.1 ± 0.5 kcal/mol

COC[CH:1]=[C:2]=O.[FH:3]>>COC[CH2:1][F:3].[O+]#[C-:2]
broken C1–C2, F3–H4; formed C1–F3, C1–H4
barrier 51.4 ± 0.5 kcal/mol, ΔE = -10.0 ± 0.5 kcal/mol

* * *

O=[C:2]=[CH:1]Cc1cccs1.[FH:3]>>O=[C:2]([CH2:1]Cc1cccs1)[F:3]
broken F3–H4; formed C1–H4, C2–F3
barrier 29.9 ± 0.7 kcal/mol, ΔE = -32.5 ± 0.7 kcal/mol

O=C=CC[c:1]1cc[cH:2]s1.[FH:3]>>O=C=CC[C@@H:1]1C=C[C@@H:2]([F:3])S1
broken F3–H4; formed C1–H4, C2–F3
barrier 61.4 ± 0.7 kcal/mol, ΔE = 7.7 ± 0.7 kcal/mol